Substituent effects on [R]CC(CC)CO (loss of formaldehyde), calculated (gas phase, no zero-point energy; closed-shell steps only; lowest routes found; ±0.5 kcal/mol)

R = 2-thienyl: CCC(CO)Cc1cccs1 → C=O.CCCCc1cccs1

barrier, kcal/mol
CCC(C)CO → C=O.CCCC: 92
C=CCCC(CC)CO → C=CCCCCC.C=O: 92
CCC(CO)Cc1cccs1 → C=O.CCCCc1cccs1: 94
CCC(CO)CCN → C=O.CCCCCN: 94
CCC(CO)CO → C=O.CCCCO: 95
CCC(CO)COC(F)(F)F → C=O.CCCCOC(F)(F)F: 95